Calculated reaction energies (gas phase, no zero-point energy; relative to the pair in contact; products in contact; ±3 kJ/mol)

Reactant: CP(C)CN=C=N.C[S-]
Product: CP(C)CN=C=[N-].CS
Reaction energy: -13 kJ/mol